Calculated start, saddle point and product (gas phase, electronic energies; ±0.7 kcal/mol)

COc1ccc(CC#[NH+])cc1 → C[O+]=C1C=CC(=CC=N)C=C1 ([1,2] hydrogen shift)

21
reactant, positions in Å
C 0.099 -2.306 1.591
C -0.865 -2.056 2.638
N -1.627 -1.864 3.467
C 0.208 -1.157 0.603
C 1.158 -1.284 -0.415
C 1.304 -0.285 -1.353
C 0.503 0.865 -1.295
O 0.725 1.773 -2.255
C -0.068 2.956 -2.244
C -0.443 0.996 -0.281
C -0.583 -0.023 0.661
H 1.046 -2.501 2.101
H -0.218 -3.238 1.111
H -2.295 -1.693 4.200
H 1.782 -2.165 -0.474
H 2.032 -0.367 -2.146
H 0.265 3.539 -3.094
H 0.092 3.521 -1.327
H -1.124 2.713 -2.356
H -1.072 1.869 -0.212
H -1.329 0.106 1.437

21
transition state, 37 kcal/mol above the reactant
C 0.195 -2.026 1.729
C -0.856 -2.153 2.619
N -1.620 -2.009 3.546
C 0.293 -1.025 0.708
C 1.254 -1.188 -0.310
C 1.387 -0.237 -1.289
C 0.560 0.900 -1.281
O 0.757 1.756 -2.273
C -0.055 2.933 -2.339
C -0.396 1.075 -0.265
C -0.525 0.114 0.715
H 0.983 -2.762 1.864
H -0.894 -2.933 1.556
H -2.488 -2.527 3.630
H 1.890 -2.063 -0.318
H 2.118 -0.336 -2.077
H 0.266 3.453 -3.233
H 0.110 3.558 -1.465
H -1.107 2.664 -2.426
H -1.024 1.952 -0.238
H -1.256 0.255 1.502

21
product, -1 kcal/mol relative to the reactant
C 0.032 -2.275 1.359
C -0.960 -2.484 2.422
N -1.598 -1.506 2.938
C 0.173 -1.202 0.521
C 1.272 -1.211 -0.414
C 1.491 -0.167 -1.247
C 0.615 0.955 -1.204
O 0.903 1.911 -2.033
C 0.104 3.116 -2.074
C -0.494 0.988 -0.311
C -0.710 -0.064 0.523
H 0.735 -3.091 1.225
H -1.076 -3.516 2.749
H -2.229 -1.828 3.669
H 1.931 -2.068 -0.427
H 2.311 -0.145 -1.949
H 0.567 3.728 -2.836
H 0.145 3.613 -1.109
H -0.917 2.871 -2.352
H -1.162 1.835 -0.303
H -1.543 -0.062 1.210

Bond lengths, start to saddle to product (Å; atoms in order): C1–H13 1.09, 1.43, 2.17; C2–H13 2.04, 1.32, 1.09


CC1CC(N)=CCO1 → C=CC(=C)N.CC=O (retro-[4+2] cycloaddition)

19
reactant, positions in Å
C -0.799 -2.081 -1.211
C 0.003 -0.985 -0.553
C -0.692 0.367 -0.623
C -0.028 1.356 0.285
N -0.450 2.681 0.121
C 0.837 0.950 1.220
C 1.120 -0.505 1.448
O 0.191 -1.354 0.803
H -1.749 -2.203 -0.694
H -0.999 -1.834 -2.254
H -0.260 -3.025 -1.172
H 0.989 -0.901 -1.032
H -1.744 0.259 -0.348
H -0.665 0.735 -1.654
H 0.128 3.356 0.594
H -0.591 2.939 -0.843
H 1.334 1.666 1.863
H 1.056 -0.746 2.510
H 2.137 -0.757 1.114

19
transition state, 47 kcal/mol above the reactant
C -0.655 -1.862 -1.567
C 0.285 -0.993 -0.736
C -0.888 0.314 -0.201
C -0.063 1.301 0.376
N 0.228 2.433 -0.315
C 0.684 1.004 1.543
C 0.570 -0.210 2.137
O 0.841 -1.565 0.272
H -1.439 -2.281 -0.938
H -1.106 -1.303 -2.388
H -0.077 -2.685 -1.983
H 0.941 -0.377 -1.381
H -1.487 -0.274 0.483
H -1.433 0.619 -1.089
H 1.067 2.940 -0.105
H -0.162 2.561 -1.230
H 1.507 1.660 1.803
H -0.289 -0.843 2.016
H 1.294 -0.521 2.875

19
product, 24 kcal/mol relative to the reactant
C -0.802 -2.524 -1.635
C 0.280 -2.106 -0.689
C -1.096 0.848 -0.032
C -0.085 1.664 0.303
N 0.311 2.756 -0.477
C 0.649 1.551 1.575
C 0.981 0.395 2.155
O 0.447 -2.594 0.405
H -1.397 -3.323 -1.203
H -1.431 -1.663 -1.859
H -0.358 -2.851 -2.576
H 0.942 -1.298 -1.042
H -1.454 0.111 0.670
H -1.607 0.953 -0.980
H 1.303 2.929 -0.470
H -0.057 2.749 -1.415
H 0.941 2.490 2.033
H 0.743 -0.560 1.706
H 1.509 0.387 3.098

Bond lengths, start to saddle to product (Å; atoms in order): C2–C3 1.52, 1.84, 3.32; C7–O8 1.41, 2.32, 3.50